Easiest reactions found, calculated (electronic energies, gas phase; reactants and products apart; from a machine-learned potential)

**CP(C)CC(=O)OC(=O)CN**
→ CP(C)CC(=O)O.NC=C=O: Ea = 177 ± 3 kJ/mol, ΔE = 131 ± 3 kJ/mol
→ C=C(O)OC(=O)CN.C=PC: Ea = 232 ± 3 kJ/mol, ΔE = 211 ± 3 kJ/mol
→ CP(C)/C=C(\O)OC(=O)CN: Ea = 301 ± 3 kJ/mol, ΔE = 72 ± 3 kJ/mol  ([1,3] hydrogen shift)
→ CP(C)CC(=O)OC1(O)CN1: Ea = 311 ± 3 kJ/mol, ΔE = 108 ± 3 kJ/mol

**CC(=O)OC(=O)CB(O)O**
→ C=C(OB(O)O)OC(C)=O: Ea = 146 ± 3 kJ/mol, ΔE = -30 ± 3 kJ/mol  ([1,3] shift of a group)
→ CC(=O)O.O=C=CB(O)O: Ea = 156 ± 3 kJ/mol, ΔE = 64 ± 3 kJ/mol  (loss of acetic acid)
→ C=C=O.O=C(O)CB(O)O: Ea = 160 ± 3 kJ/mol, ΔE = 103 ± 3 kJ/mol  (loss of ketene)
→ CC(=O)O/C(O)=C/B(O)O: Ea = 278 ± 3 kJ/mol, ΔE = 40 ± 3 kJ/mol  ([1,3] hydrogen shift)
→ CC(=O)OC(C)=O.O=BO: Ea = 283 ± 3 kJ/mol, ΔE = 110 ± 3 kJ/mol
→ CC(=O)CB(O)O.O=C=O: Ea = 318 ± 3 kJ/mol, ΔE = -47 ± 3 kJ/mol  (loss of carbon dioxide)

**CSC1CCSC=C1O**
→ C=S.OC1=CCCSC1: Ea = 189 ± 3 kJ/mol, ΔE = 124 ± 3 kJ/mol
→ CSC1CCSCC1=O: Ea = 259 ± 3 kJ/mol, ΔE = -23 ± 3 kJ/mol  ([1,3] hydrogen shift)
→ C=CC(SC)/C(O)=C\S: Ea = 323 ± 9 kJ/mol, ΔE = 87 ± 3 kJ/mol
→ C=C[C@H](SC)[C@@H](O)C=S: Ea = 336 ± 3 kJ/mol, ΔE = 113 ± 3 kJ/mol
→ CSC1=C=CSCC1.O: Ea = 336 ± 3 kJ/mol, ΔE = 201 ± 3 kJ/mol  (loss of water)
→ CSCC/C=C(/O)C=S: Ea = 344 ± 4 kJ/mol, ΔE = 65 ± 3 kJ/mol
→ C=C[C@H](SC)[C@H](O)C=S: Ea = 355 ± 3 kJ/mol, ΔE = 111 ± 3 kJ/mol

**PC1=NCC=C1**
→ PC1=CCC=N1: Ea = 122 ± 2 kJ/mol, ΔE = 6 ± 2 kJ/mol  ([1,5] hydrogen shift)
→ Pc1ccc[nH]1: Ea = 144 ± 2 kJ/mol, ΔE = -69 ± 2 kJ/mol  ([1,5] hydrogen shift)
→ P=C1C=CCN1: Ea = 187 ± 2 kJ/mol, ΔE = -10 ± 2 kJ/mol  ([1,3] hydrogen shift)

**O=C(C[SiH3])OC(=O)CC1CO1**
→ O=C(O)CC1CO1.O=C=C[SiH3]: Ea = 154 ± 3 kJ/mol, ΔE = 73 ± 3 kJ/mol
→ O=C(O)C[SiH3].O=C=CC1CO1: Ea = 157 ± 3 kJ/mol, ΔE = 107 ± 3 kJ/mol
→ O=C(/C=C/CO)OC(=O)C[SiH3]: Ea = 237 ± 3 kJ/mol, ΔE = -44 ± 3 kJ/mol
→ CC(=O)CC(=O)OC(=O)C[SiH3]: Ea = 265 ± 9 kJ/mol, ΔE = -113 ± 3 kJ/mol
→ O=CCCC(=O)OC(=O)C[SiH3]: Ea = 265 ± 9 kJ/mol, ΔE = -101 ± 3 kJ/mol
→ O=C(CC1CO1)O/C(O)=C/[SiH3]: Ea = 290 ± 3 kJ/mol, ΔE = 65 ± 3 kJ/mol  ([1,3] hydrogen shift)

**CC(C)[C@]1(Cl)C=C[C@H]1O**
→ CC(C)/C(Cl)=C/C=C/O: Ea = 139 ± 3 kJ/mol, ΔE = -51 ± 3 kJ/mol  (ring opening)
→ CC(C)/C(Cl)=C\C=C/O: Ea = 171 ± 3 kJ/mol, ΔE = -43 ± 3 kJ/mol  (ring opening)
→ CC(C)=C1C=CC1O.Cl: Ea = 246 ± 3 kJ/mol, ΔE = 74 ± 3 kJ/mol  (loss of hydrogen chloride)
→ CC(C)[C@]1(Cl)C[C@H]2O[C@H]21: Ea = 330 ± 3 kJ/mol, ΔE = 54 ± 3 kJ/mol

**C#CC(=O)NC1(OC)CN1**
→ C#CC(=N)O.COC1=NC1: Ea = 177 ± 3 kJ/mol, ΔE = 145 ± 3 kJ/mol
→ C#CC(=O)/N=C(\CN)OC: Ea = 196 ± 3 kJ/mol, ΔE = -66 ± 3 kJ/mol
→ C#C/C(O)=N\C1(OC)CN1: Ea = 205 ± 3 kJ/mol, ΔE = 53 ± 3 kJ/mol  ([1,3] hydrogen shift)
→ C#C/C([O-])=N/C1([OH+]C)CN1: Ea = 212 ± 3 kJ/mol, ΔE = 201 ± 3 kJ/mol  ([1,3] hydrogen shift)
→ C#CC(=N)OCC(=N)OC: Ea = 213 ± 3 kJ/mol, ΔE = -44 ± 3 kJ/mol

**C/C=C(\C)N1C=CO1.C=C1NC1=C=O**
→ C=C([C@H](C)C[C@@H]1NC1=C=O)N1C=CO1: Ea = 156 ± 4 kJ/mol, ΔE = -129 ± 4 kJ/mol  (addition)
→ C/C=C(\CC(=O)C1=C(C)N1)N1C=CO1: Ea = 203 ± 9 kJ/mol, ΔE = -90 ± 4 kJ/mol  (addition)